Calculated reactions, lowest barriers found (gas phase, electronic energies; reactants and products apart; closed-shell steps only; machine-learned potential)

From B.COc1ccc(CC#N)cc1

| product | barrier (kcal/mol) | reaction energy (kcal/mol) |
|---|---|---|
| BC1C=C(CC#N)CC=C1OC | 35.4 ± 0.9 | -3.2 ± 0.8 |

---

From C=P.COCCC#N

| product | barrier (kcal/mol) | reaction energy (kcal/mol) |
|---|---|---|
| COCC=C=NPC | 27.4 ± 0.6 | -7.4 ± 0.6 |
| COCC=C=NCP | 37.7 ± 0.6 | 7.8 ± 0.6 |
| C=PC(=N)CCOC | 40.5 ± 0.6 | -7.4 ± 0.6 |
| C=P/N=C/CCOC | 52.6 ± 0.6 | -12.1 ± 0.6 |
| COCC(C#N)PC | 69.3 ± 0.6 | -28.3 ± 0.6 |
| COCC1=NPCC1 | 83.7 ± 0.7 | -31.4 ± 0.6 |

---

From C=C(C)C1/C(=C/F)N1C

| product | barrier (kcal/mol) | reaction energy (kcal/mol) |
|---|---|---|
| C=N/C(C=C(C)C)=C\F | 25.1 ± 0.6 | -26.6 ± 0.6 |

---

From C=C1CCCC(Cl)=N1

| product | barrier (kcal/mol) | reaction energy (kcal/mol) |
|---|---|---|
| CC1=NC(Cl)=CCC1 | 63.1 ± 0.6 | 1.6 ± 0.6 |
| Cl[C@@H]1CC[C@@H]2CC2=N1 | 76.7 ± 2.1 | 38.9 ± 0.6 |

---

From CCC(O)(F)Cl

| product | barrier (kcal/mol) | reaction energy (kcal/mol) |
|---|---|---|
| CCC(=O)F.Cl | 33.8 ± 0.4 | -0.2 ± 0.4 |
| CCC(=O)Cl.F | 43.4 ± 0.4 | 3.0 ± 0.4 |
| C/C=C(/O)F.Cl | 46.7 ± 0.4 | 24.6 ± 0.4 |
| C/C=C(\O)Cl.F | 63.3 ± 0.4 | 22.3 ± 0.4 |
| C/C=C(\F)Cl.O | 87.3 ± 0.4 | 26.8 ± 0.4 |
| CC.O=C(F)Cl | 89.8 ± 0.4 | 12.7 ± 0.4 |

---

From B[C@@H]1CCC[C@@H]1OC(F)(F)F

| product | barrier (kcal/mol) | reaction energy (kcal/mol) |
|---|---|---|
| BC1CCCC1=O.FC(F)F | 130.6 ± 0.9 | 10.8 ± 0.8 |

---

From C=P.CC(=O)OCC#N

| product | barrier (kcal/mol) | reaction energy (kcal/mol) |
|---|---|---|
| CPN=C=COC(C)=O | 27.0 ± 0.7 | -6.2 ± 0.6 |
| C=POCC#N.CC=O | 51.3 ± 0.8 | 3.4 ± 0.6 |

---

From CC1=CO/C(=C/O)P1

| product | barrier (kcal/mol) | reaction energy (kcal/mol) |
|---|---|---|
| CC1=COC(C=[OH+])[P-]1 | 47.3 ± 0.6 | 36.7 ± 2.1 |
| C[C@@H]1[C@H]2O/C(=C/O)P12 | 48.5 ± 2.1 | 20.3 ± 0.6 |
| CC1=C[OH+]/C(=C/O)[P-]1 | 67.0 ± 0.6 | 58.0 ± 0.6 |

---

From B.N#CCc1ccc(Cl)cc1

| product | barrier (kcal/mol) | reaction energy (kcal/mol) |
|---|---|---|
| BC1C=C(CC#N)CC=C1Cl | 37.7 ± 0.8 | -2.4 ± 0.8 |
| BC1C=C(Cl)CC=C1CC#N | 37.8 ± 0.8 | -3.0 ± 0.8 |

---

From F[C@@H]1CC=C(P)[C@H](Cl)N1

| product | barrier (kcal/mol) | reaction energy (kcal/mol) |
|---|---|---|
| Cl.FC1CC=C(P)C=N1 | 27.8 ± 0.7 | 17.4 ± 0.6 |
| Cl.FC1C=CC(P)=CN1 | 34.3 ± 0.7 | 9.5 ± 0.7 |
| F.PC1=CCC=NC1Cl | 46.3 ± 0.6 | 14.5 ± 0.7 |
| Cl.FC1CC=NC=C1P | 60.5 ± 0.6 | 19.6 ± 0.6 |
| F[C@@H]1CCC(=P)[C@H](Cl)N1 | 69.7 ± 0.6 | 4.7 ± 0.6 |
| C=C[C@@H](P)[C@H](Cl)/N=C/F | 82.8 ± 0.7 | 21.7 ± 0.6 |

---

From C/C=C(\C)CC(N)CC

| product | barrier (kcal/mol) | reaction energy (kcal/mol) |
|---|---|---|
| C=C(C)CC.CCC=N | 50.8 ± 0.6 | 18.9 ± 0.6 |
| C/C=C(C)/C=C/CC.N | 69.9 ± 0.6 | 11.2 ± 0.6 |
| C/C=C/C/C(C)=C/C.N | 77.2 ± 0.6 | 14.8 ± 0.6 |
| CC[C@@H]1C[C@H](C)[C@@H](C)N1 | 80.0 ± 2.1 | -10.7 ± 0.6 |
| CC=C(C)C.CCC=N | 97.6 ± 0.6 | 17.9 ± 0.6 |
| C/C=C(\C)CC=N.CC | 104.5 ± 0.6 | 18.2 ± 0.6 |

---

From CC1=C=C(C)NC=C1

| product | barrier (kcal/mol) | reaction energy (kcal/mol) |
|---|---|---|
| CC#C/C(C)=C\C=N | 25.6 ± 0.6 | -0.7 ± 0.6 |
| Cc1ccnc(C)c1 | 60.4 ± 0.6 | -57.1 ± 0.6 |
| C=C1C2=C(C)NCC12 | 97.8 ± 0.6 | 34.1 ± 0.6 |